Calculated relative energies of isomers, kcal/mol (gas phase, electronic energies; best shapes found; machine-learned potential)

| isomer | energy |
|---|---|
| NC(C(=O)O)C1(Br)CC1 | 0.0 |
| NC(O)C(=O)C1(Br)CC1 | 15.0 ± 0.6 |
| N/C(O)=C(\O)C1(Br)CC1 | 22.3 ± 0.6 |
| N[C@@H]1O[C@]1(O)C1(Br)CC1 | 32.2 ± 0.6 |

| isomer | energy |
|---|---|
| CN1SNCCC1=S | 0.0 |
| C=NSN(C)C(C)=S | 11.5 ± 0.6 |
| CN1SNCC=C1S | 15.2 ± 0.6 |
| CNC(=S)CCN=S | 18.4 ± 2.1 |
| C=NSN(C)C(=C)S | 31.4 ± 0.6 |